Computed barriers and reaction energies (gas phase, no zero-point energy; reactants and products apart; closed-shell steps only; ±0.6 kcal/mol)

CN[C:1]([NH2:2])([NH2:3])[O:4]C(C)=[NH:5]>>CC(=[O:4])[NH2:5].CN[C:1]([NH2:2])=[NH:3]
broken C1–O4, N2–H6, N3–H7; formed N2–H7, N5–H6
barrier 54.5 kcal/mol   ΔE -7.0 kcal/mol

C[CH2:1]CSCF.OC/[C:2](Br)=[CH:3]/Br>>C[C@H:1](CSCF)[C@:2](Br)(CO)[CH2:3]Br
broken C1–H4; formed C1–C2, H4–C3
barrier 95.6 kcal/mol   ΔE -29.1 kcal/mol

C/C(=[CH:1]\N(C)N)[S:2][C:3](C)(Cl)[CH3:4]>>CC([CH2:1]N(C)N)=[S:2].C[C:3](Cl)=[CH2:4]
broken S2–C3, C4–H5; formed C1–H5
barrier 50.3 kcal/mol   ΔE 20.9 kcal/mol

C[C:3](F)(C(N)=[NH:4])[N:2]=[CH2:1]>>C[C:3](F)=C(N)[NH2:4].[CH:1]#[N:2]
broken C1–H5, N2–C3; formed N4–H5
barrier 59.5 kcal/mol   ΔE 19.9 kcal/mol

C[C:2](N=[CH2:1])(C(=N)N)[F:3]>>C/[C:2](=N\[CH2:1][F:3])C(=N)N
broken C2–F3; formed C1–F3
barrier 62.8 kcal/mol   ΔE -0.7 kcal/mol

CC(F)(C(=N)[NH2:3])[N:2]=[CH2:1]>>CC1(F)C(=N)[NH:3][CH2:1][NH:2]1
broken N3–H4; formed C1–N3, N2–H4
barrier 66.4 kcal/mol   ΔE -6.6 kcal/mol

C=NC(C)(F)[C:1](=[NH:2])[NH2:3]>>C=NC(C)(F)[C:1]#[N:2].[NH3:3]
broken C1–N3, N2–H4; formed N3–H4
barrier 69.4 kcal/mol   ΔE 17.9 kcal/mol

C[C:2](F)(N=[CH2:1])[C:3](=N)[NH2:4]>>C/[C:2](F)=N/[CH3:1].N=[C:3]=[NH:4]
broken C2–C3, N4–H5; formed C1–H5
barrier 70.2 kcal/mol   ΔE 18.7 kcal/mol

C=N[C:1](C)(F)[C:2](N)=[NH:3]>>C=N[CH:1](C)F.N[C:2]#[N:3]
broken C1–C2, N3–H4; formed C1–H4
barrier 105.5 kcal/mol   ΔE 20.9 kcal/mol